Calculated reactions, lowest barriers found (gas phase, no zero-point energy; products apart)

Reactant: CC1OCCC=C1F
Product: C=C/C(F)=C/C.C=O
Barrier: 222 ± 2 kJ/mol
Reaction energy: 122 ± 2 kJ/mol

Reactant: CC1OCCC=C1F
Product: C=C/C(F)=C\CCO
Barrier: 302 ± 2 kJ/mol
Reaction energy: 53 ± 2 kJ/mol

Reactant: CC1OCCC=C1F
Product: C=C/C=C(/F)C(C)O
Barrier: 325 ± 2 kJ/mol
Reaction energy: 41 ± 2 kJ/mol

Reactant: CC1OCCC=C1F
Product: C/C=C(\F)CCC=O
Barrier: 339 ± 2 kJ/mol
Reaction energy: 0 ± 2 kJ/mol

Reactant: CC1OCCC=C1F
Product: CC/C=C(/F)C(C)=O
Barrier: 397 ± 9 kJ/mol
Reaction energy: -11 ± 2 kJ/mol

Reactant: BNC(=C)C(C)O
Product: CC(O)C1=[NH+][BH2-]C1
Barrier: 136 ± 2 kJ/mol
Reaction energy: 82 ± 2 kJ/mol

Reactant: BNC(=C)C(C)O
Product: BN[C@]1(C)O[C@@H]1C
Barrier: 258 ± 2 kJ/mol
Reaction energy: 32 ± 2 kJ/mol

Reactant: BNC(=C)C(C)O
Product: BN[C@]1(C)O[C@H]1C
Barrier: 265 ± 2 kJ/mol
Reaction energy: 33 ± 2 kJ/mol

Reactant: BNC(=C)C(C)O
Product: BNC(=C)C=C.O
Barrier: 298 ± 2 kJ/mol
Reaction energy: 55 ± 2 kJ/mol

Reactant: BNC(=C)C(C)O
Product: B/N=C(\C)C(C)O
Barrier: 327 ± 2 kJ/mol
Reaction energy: 8 ± 2 kJ/mol

Reactant: BNC(=C)C(C)O
Product: BNC(=C)C=O.C
Barrier: 381 ± 2 kJ/mol
Reaction energy: 33 ± 2 kJ/mol